Calculated reaction energies (gas phase, electronic energies; relative to the pair in contact; products in contact; from a machine-learned potential, ±0.5 kcal/mol)

Start: O=C/C=C\CF.[Br-]

| product | reaction energy (kcal/mol) |
|---|---|
| O=C/C=C\CBr.[F-] | +28 |